Isomers by computed energy, kcal/mol (electronic energies, gas phase; best shapes found; ±0.4 kcal/mol)

C=CC(=O)C(O)CC1=CC1  0.0
C[C@H]1C(=O)[C@H](O)[C@H]1C1=CC1  3.7
C[C@H]1O[C@@H](CC2=CC2)C1=O  8.4

CC(SS)/C(S)=C\O  0.0
C[C@H]1SS[C@]1(S)CO  1.8
CC(SS)C(=S)CO  1.9
CC1S(=S)C1(S)CO  11.9
CC(S[S-])C(=[SH+])CO  30.8

COCCC(=O)/C=C(/C)[O-]  0.0
CC(=O)C(C)C(=O)CC[O-]  8.8
COC/C=C(\[O-])CC(C)=O  11.9
C=C([O-])CC(=O)CCOC  18.4

CC(O)(CC=O)C(=O)O  0.0
C=C(CC(O)O)C(=O)O  4.4
CC(O)(/C=C/O)C(=O)O  9.4
C[C@]1(C(=O)O)C[C@@H](O)O1  10.9
C[C@@]12C[C@@H](OC1(O)O)O2  29.0